Computed reactions, easiest found (gas phase, no zero-point energy; products apart; from a machine-learned potential)

Reactions of C[C@@H](C#N)C#C[C@@]1(C)CN1

| product | barrier (kJ/mol) | reaction energy (kJ/mol) | kind |
|---|---|---|---|
| CC(=C=C=C(C)CN)C#N | 221 ± 3 | -33 ± 3 |  |
| C/N=C(/C)C#CC(C)C#N | 290 ± 3 | -53 ± 3 |  |
| C[C@]1(C#C[C@]2(C)C=N2)CN1 | 329 ± 9 | +162 ± 3 |  |
| C[C@@H](C#N)/C=C1/N2C[C@@]12C | 370 ± 3 | +28 ± 3 |  |
| CC(=C=CC(C)C#N)C=N | 385 ± 9 | -80 ± 3 |  |
| C#CC(C)C#N.CC1=NC1 | 396 ± 3 | +130 ± 3 |  |